Isomers, calculated energies in eV (gas phase, electronic energies; best shapes found; from a machine-learned potential, ±0.02 eV)

O=C1CSCOC1=S < O=C=C1OCSCS1 < O=CSCSC#CO < [O-]/C=C1/OC=[S+]CS1 < [CH2-][S+]1SCOC1=C=O
0.00, 0.71, 1.43, 1.59, 2.56

---

C=C=C=C(Cl)C=C < C=C=C1CC=C1Cl < C=C=C(Cl)C#CC < ClC1=CCCC#C1
0.00, 0.05, 0.30, 0.72

---

CCB(C)/C=N/C < CB/C(C)=C\NC < CBC(C)/C=N/C
0.00, 0.06, 0.30

---

CCC[C@]1(O)SCN[C@@H]1CO < CCCC(=O)SCNCCO < CCCC(=O)C(CO)NCS < C=N[C@H](CO)[C@@](O)(S)CCC < CCC[C@]1(O)SC[NH2+][C@@H]1[CH-]O
0.00, 0.19, 0.43, 0.94, 3.18

---

CC(C)(CF)C(=O)O < CC(C)(O)C(=O)CF < CC(C)(O)C(F)C=O < CC(C)(O)/C(O)=C/F < CC(C)(O)/C(O)=C\F < CC1(C)OC1(O)CF < C[C@]1(O)C[C@@]1(O)CF
0.00, 0.87, 0.99, 1.31, 1.54, 1.55, 1.72

---

C[C@H]1SC(=P)[C@H]1O < C[C@H]1S[C@@]2(P)O[C@@H]12 < C[C@@H](S)[C@@H]1OC1=P
0.00, 0.88, 0.93